Computed reactions, easiest found (gas phase, electronic energies; relative to separate molecules; machine-learned potential, ±0.8 kcal/mol)

reaction, barrier, reaction energy (kcal/mol)
C#COC(C)=S.NC1=CNN1 >> C#COC(C)([S-])[NH+]1C=C(N)N1  3.7  +0.1